Substitution at oxygen, calculated (electronic energies, gas phase; reactants and products apart; from a machine-learned potential, ±0.7 kcal/mol)

barrier, reaction energy in kcal/mol
C=[N+](C)[O-].CC(Cl)c1cccs1>>C=NC.CC(Cl)C1=CC=CS1=O  53  6
C=[N+](C)[O-].CN(C)CCCl>>C=NC.C[N+](C)([O-])CCCl  48  12
C=[N+](C)[O-].CS(=O)CCCl>>C=NC.CS(=O)(=O)CCCl  44  -45
C=[O+][O-].CCCl>>C=O.CC[Cl+][O-]  19  -8
C=[O+][O-].CC(Cl)Cl>>C=O.CC(Cl)[Cl+][O-]  17  -9
C#[N+][O-].CC(Cl)P(C)C>>C#N.CC(Cl)P(C)(C)=O  40  -84